Isomers, calculated energies in kcal/mol (gas phase, electronic energies; best shapes found; machine-learned potential, ±0.6 kcal/mol)

N=C[C@H]1/C(=C/O)CC[C@H]1S < C=C(C=O)[C@H](C=N)[C@@H](C)S < C=C1COS[C@H](C)[C@H]1C=N
0.0, 5.5, 17.9

---

C=C1SC(C)=NC1Cl < CC1=NC=C(Cl)CS1 < CC1N=CC=C(Cl)S1 < CC1=N[C@H]2C[C@@]2(Cl)S1 < C=C(Cl)/C=N\C(C)=S < CC(=S)/N=C1/CC1Cl
0.0, 1.1, 5.7, 10.3, 21.0, 41.6

---

CNC(=O)CSCSC < C/N=C(/O)CSCSC < CN/C(O)=C\SCSC
0.0, 14.3, 22.1

---

CC(=N)/C(S)=C\[SiH](N)N < NC1=C(S)[C@H](N)[Si@@H](N)C1 < N[C@@H]1C[Si@H](N)[C@H]2N[C@@]12S < C=C(N)[C@@H](S)[C@H](N)[Si-]=[NH2+] < C/C(N)=C(/S)C(N)[SiH]=N < N=[SiH]C/C(N)=C(/S)CN
0.0, 9.1, 23.6, 44.6, 52.2, 52.9

---

CC#CN(C)C#N < C=C=C1C(=N)N1C < C=C=C(C#[NH+])[N-]C
0.0, 30.4, 46.7

---

C=CCCCCC#N < C=NC1=CCCCC1 < C1CCC2CN=C2C1 < C=CCC1CNC1=C
0.0, 3.1, 8.4, 30.6